Calculated reaction path (electronic energies, gas phase; ±3 kJ/mol)

CC[C@@](C)(C=N)[C@H](N)Br → CCC(C)(C=N)C=[NH2+].[Br-] (dissociation)

22
reactant, positions in Å
C 0.13 2.21 0.76
C 0.66 0.79 0.82
C -0.16 -0.23 -0.01
C -1.60 -0.27 0.49
C -0.06 0.16 -1.47
N -0.99 0.26 -2.33
C 0.51 -1.60 0.21
N 1.86 -1.65 -0.23
Br -0.58 -3.08 -0.64
H -0.85 2.31 1.23
H 0.81 2.88 1.28
H 0.04 2.56 -0.27
H 0.69 0.44 1.85
H 1.69 0.76 0.46
H -2.20 -0.99 -0.06
H -1.62 -0.55 1.54
H -2.07 0.71 0.39
H 0.95 0.41 -1.80
H -1.89 0.02 -1.92
H 0.46 -1.87 1.26
H 2.30 -2.52 0.04
H 1.93 -1.56 -1.23

22
transition state, 84 kJ/mol above the reactant
C 0.14 2.38 0.97
C 0.77 1.00 0.96
C 0.02 -0.02 0.08
C -1.46 -0.15 0.49
C 0.14 0.35 -1.40
N -0.34 -0.29 -2.38
C 0.63 -1.36 0.33
N 1.23 -2.07 -0.54
Br -1.27 -3.49 -1.17
H -0.84 2.36 1.45
H 0.77 3.07 1.52
H 0.01 2.77 -0.04
H 0.82 0.61 1.98
H 1.80 1.07 0.60
H -1.93 -0.98 -0.03
H -1.54 -0.33 1.56
H -1.98 0.78 0.25
H 0.74 1.24 -1.61
H -0.88 -1.12 -2.09
H 0.52 -1.79 1.32
H 1.40 -3.05 -0.37
H 1.21 -1.78 -1.52

22
product, 49 kJ/mol relative to the reactant
C -0.09 2.36 1.04
C 0.64 1.03 1.12
C 0.16 -0.01 0.09
C -1.34 -0.27 0.20
C 0.55 0.47 -1.33
N 0.14 0.01 -2.43
C 0.96 -1.25 0.31
N 0.59 -2.42 -0.03
Br -1.52 -3.19 -2.01
H -1.13 2.26 1.33
H 0.37 3.08 1.72
H -0.06 2.78 0.04
H 0.53 0.61 2.13
H 1.71 1.19 0.97
H -1.68 -1.05 -0.48
H -1.60 -0.56 1.22
H -1.89 0.64 -0.05
H 1.25 1.31 -1.34
H -0.49 -0.79 -2.34
H 1.95 -1.14 0.75
H 1.23 -3.19 0.11
H -0.30 -2.67 -0.65

Bond lengths, start to saddle to product (Å; atoms in order): C7-Br9 2.03, 3.22, 3.91


BC1=C2CNC1NCS2 → BC1=CNCC1=S.C=N (retro-[4+2] cycloaddition)

18
reactant, positions in Å
B -0.57 2.08 1.12
C -0.81 0.67 0.58
C -0.40 -0.51 1.17
C -0.84 -1.70 0.34
N -1.12 -1.07 -0.97
C -0.73 0.31 -0.88
N 0.75 0.55 -1.06
C 1.66 -0.21 -0.30
S 1.27 -0.41 1.64
H -0.51 2.27 2.29
H -0.52 3.00 0.36
H -0.06 -2.47 0.29
H -1.74 -2.17 0.74
H -0.68 -1.55 -1.74
H -1.24 0.94 -1.61
H 0.94 1.54 -1.02
H 2.65 0.22 -0.34
H 1.67 -1.25 -0.62

18
transition state, 9 kJ/mol above the reactant
B -0.70 2.10 1.10
C -0.76 0.69 0.58
C -0.29 -0.50 1.16
C -0.79 -1.69 0.36
N -1.07 -1.06 -0.95
C -0.71 0.31 -0.87
N 0.81 0.57 -1.05
C 1.73 -0.22 -0.52
S 1.23 -0.54 1.89
H -0.60 2.32 2.26
H -0.82 3.01 0.33
H -0.03 -2.47 0.30
H -1.69 -2.12 0.79
H -0.70 -1.55 -1.74
H -1.20 0.94 -1.60
H 1.01 1.56 -1.02
H 2.72 0.18 -0.39
H 1.61 -1.29 -0.64

18
product, -116 kJ/mol relative to the reactant
B -1.04 2.20 1.68
C -0.98 0.84 1.04
C -0.40 -0.40 1.53
C -0.59 -1.44 0.44
N -1.34 -0.72 -0.59
C -1.47 0.55 -0.23
N 1.37 -0.22 -1.97
C 2.58 -0.60 -1.87
S 0.32 -0.73 2.96
H -0.58 2.41 2.75
H -1.57 3.09 1.07
H 0.37 -1.77 0.04
H -1.14 -2.31 0.80
H -1.36 -1.02 -1.55
H -1.93 1.26 -0.91
H 1.26 0.69 -1.53
H 3.37 -0.02 -1.39
H 2.86 -1.57 -2.28

Bond lengths, start to saddle to product (Å; atoms in order): C6-N7 1.51, 1.55, 3.42; C8-S9 1.99, 2.48, 5.33


C[C@H](F)[C@H](C)C(=S)CO → C[C@@H]([C@H](C)F)[C@]1(S)CO1

20
reactant, positions in Å
C 0.55 -0.76 2.31
C 0.87 0.05 1.08
F 0.76 1.40 1.42
C -0.05 -0.20 -0.11
C 0.04 -1.65 -0.59
C 0.29 0.78 -1.20
S 1.64 0.69 -2.10
C -0.72 1.89 -1.40
O -2.01 1.36 -1.67
H 1.19 -0.44 3.13
H 0.74 -1.82 2.13
H -0.49 -0.63 2.59
H 1.91 -0.10 0.76
H -1.07 0.00 0.22
H 1.07 -1.90 -0.85
H -0.31 -2.34 0.17
H -0.57 -1.79 -1.48
H -0.80 2.45 -0.47
H -0.38 2.56 -2.19
H -1.99 1.00 -2.56

20
transition state, 193 kJ/mol above the reactant
C 0.86 -0.75 2.23
C 0.90 0.08 0.97
F 0.84 1.43 1.35
C -0.25 -0.17 0.01
C -0.31 -1.62 -0.45
C -0.09 0.78 -1.15
S 1.07 0.54 -2.46
C -0.81 2.04 -1.19
O -1.41 0.98 -2.02
H 1.64 -0.42 2.91
H 1.03 -1.80 2.00
H -0.11 -0.65 2.72
H 1.85 -0.05 0.45
H -1.18 0.09 0.53
H 0.65 -1.94 -0.85
H -0.58 -2.27 0.38
H -1.06 -1.74 -1.23
H -1.47 2.30 -0.37
H -0.39 2.85 -1.76
H -0.52 0.87 -2.87

20
product, 54 kJ/mol relative to the reactant
C 0.93 -0.69 2.18
C 0.90 0.08 0.88
F 0.88 1.44 1.19
C -0.32 -0.22 0.01
C -0.38 -1.68 -0.40
C -0.37 0.69 -1.20
S 0.96 0.39 -2.37
C -1.04 1.98 -1.13
O -1.68 0.84 -1.75
H 1.77 -0.35 2.78
H 1.04 -1.75 2.00
H 0.01 -0.52 2.74
H 1.81 -0.09 0.30
H -1.21 0.03 0.60
H 0.55 -2.00 -0.88
H -0.56 -2.33 0.45
H -1.19 -1.83 -1.12
H -1.47 2.30 -0.19
H -0.75 2.76 -1.82
H 0.77 1.52 -3.06

Changing bonds at start, saddle and product (Å; atoms numbered as listed): O9-H20 0.96, 1.24, 2.86; C6-O9 2.41, 1.60, 1.42; S7-H20 3.67, 1.68, 1.34